Calculated reactions, lowest barriers found (gas phase, no zero-point energy; reactants and products apart; ±0.4 kcal/mol)

# C#CC(P)OC
* C=C=CP.C=O, ΔE 3.7 kcal/mol, barrier 46.5 kcal/mol
* C#CC=P.CO, ΔE 9.6 kcal/mol, barrier 50.4 kcal/mol
* C#CC=[PH2]OC, ΔE 0.6 kcal/mol, barrier 59.9 kcal/mol
* COC=C=CP, ΔE -6.0 kcal/mol, barrier 67.7 kcal/mol
* C#C.COC=P, ΔE 16.8 kcal/mol, barrier 85.6 kcal/mol


# BrC1(Br)NS1.C=C=NC(F)F
* C/C(=N/C(F)F)SN=C(Br)Br, ΔE -53.1 kcal/mol, barrier 20.5 kcal/mol
* C/C(=N/C(F)F)N1SC1(Br)Br, ΔE -33.1 kcal/mol, barrier 31.9 kcal/mol